Easiest reactions found, calculated (gas phase, electronic energies; reactants and products apart; machine-learned potential)

From C=CC/C=[O+]\C
- [CH2+]/C=C/COC: activation energy 25.2 ± 0.2 kcal/mol; reaction energy 16.2 ± 0.2 kcal/mol
- C=CC(=C)[OH+]C: activation energy 97.4 ± 0.3 kcal/mol; reaction energy 11.6 ± 0.2 kcal/mol

* * *

From C/C(Br)=C1\NP1.OCC(F)CBr
- C[C@H](Br)[C@@]1(OC[C@H](F)CBr)NP1: activation energy 42.4 ± 0.8 kcal/mol; reaction energy -23.3 ± 0.8 kcal/mol
- C[C@H](Br)[C@@]1(OC[C@@H](F)CBr)NP1: activation energy 49.0 ± 0.9 kcal/mol; reaction energy -24.1 ± 0.8 kcal/mol
- C[C@](Br)(OC[C@H](F)CBr)[C@@H]1NP1: activation energy 58.7 ± 0.8 kcal/mol; reaction energy -24.8 ± 0.8 kcal/mol

* * *

From CNC1=C(C)CCO1
- CNC(=O)C1(C)CC1: activation energy 49.2 ± 2.1 kcal/mol; reaction energy -13.4 ± 0.6 kcal/mol
- CN=C=C(C)CCO: activation energy 66.6 ± 0.6 kcal/mol; reaction energy 18.5 ± 0.6 kcal/mol
- CN[C]/C(C)=C\CO: activation energy 83.7 ± 0.6 kcal/mol; reaction energy 41.6 ± 0.6 kcal/mol

* * *

From BrCNC1CN1.CCOC1=NC1
- BrCNC1CN1C1=NC1.CCO: activation energy 42.9 ± 0.8 kcal/mol; reaction energy 0.3 ± 0.8 kcal/mol
- CCO/C(=N/C)N1CC1NCBr: activation energy 81.1 ± 0.9 kcal/mol; reaction energy -46.8 ± 0.8 kcal/mol